[3,3] sigmatropic shift, calculated (gas phase, electronic energies; closed-shell steps only; from a machine-learned potential)

barrier, reaction energy in kcal/mol
- C=COC(O)(N=O)C(=C)N → N/C(CCC=O)=C(\O)N=O: 22.1 ± 0.7, -36.2 ± 0.7
- CC1(Br)C=C1N(P)N=C=S → C[C@@]1(Br)/C(=N\P)[C@@H]1SC#N: 24.6 ± 0.7, -29.5 ± 0.7
- C=CSC/N=C/S → C=NC(S)CC=S: 26.6 ± 0.5, +1.8 ± 0.5
- C=C1CPC1C=C=CC → C#CC(C)CC1=CPC1: 37.9 ± 0.6, +2.3 ± 0.6
- C=C(CN)C(Br)OC=N → NC/C(=C/Br)CNC=O: 41.9 ± 0.6, -16.5 ± 0.6
- C#CCOC(=O)OC → C=C=COC(=O)OC: 43.7 ± 0.4, +0.1 ± 0.3
- C#CCOC(=O)OCP(C)C → C=C=COC(=O)OCP(C)C: 43.8 ± 0.8, 0.0 ± 0.8
- C#CCOC(=O)OCC1CC1 → C=C=COC(=O)OCC1CC1: 44.0 ± 0.5, -0.1 ± 0.4
- C#CCOC(=O)OCc1ccc(C#N)cc1 → C=C=COC(=O)OCc1ccc(C#N)cc1: 45.4 ± 1.1, +1.3 ± 1.1
- O=C(OCc1cccs1)OCC(F)F → C=C1SC=CC1OC(=O)OCC(F)F: 47.5 ± 1.0, +18.6 ± 1.0
- C=CCC(C)(Cl)C(=O)SC=C → C=CCO/C(SC=C)=C(\C)Cl: 50.6 ± 0.8, +30.0 ± 0.8
- O=C(OCB(O)O)OCc1cccs1 → C=C1SC=CC1OC(=O)OCB(O)O: 51.4 ± 1.0, +21.7 ± 1.0
- CN(C)COC(=O)OCc1ccco1 → C=C1OC=CC1OC(=O)OCN(C)C: 51.6 ± 1.0, +17.1 ± 1.0
- O=C(OCCl)OCc1ccc(Cl)cc1 → C=C1C=CC(Cl)=CC1OC(=O)OCCl: 51.8 ± 1.0, +29.8 ± 1.0
- COC(=O)OCc1ccc(Cl)cc1 → C=C1C=CC(Cl)=CC1OC(=O)OC: 56.0 ± 0.9, +29.9 ± 0.9